Lowest calculated barriers found (gas phase, no zero-point energy; products apart; closed-shell steps only)

CC1COCC(CO)=C1F

| product | barrier (eV) | reaction energy (eV) | kind |
|---|---|---|---|
| C=C(CO)/C(F)=C/C.C=O | 2.29 ± 0.03 | +1.25 ± 0.03 | retro-[4+2] cycloaddition |
| C=C(C)C(F)=C(CO)CO | 3.29 ± 0.03 | +0.53 ± 0.03 |  |
| C[C@@H]1COC[C@]2(CO2)[C@@H]1F | 3.43 ± 0.03 | +0.43 ± 0.03 |  |
| C=C1COCC(C)=C1F.O | 3.47 ± 0.03 | +0.34 ± 0.03 | loss of water |
| C.OCC1=COCC=C1F | 3.78 ± 0.03 | +0.80 ± 0.03 | loss of methane |
| C=O.CC1COCC=C1F | 3.88 ± 0.03 | +0.89 ± 0.03 | loss of formaldehyde |


O/C=C(\O)CCO

| product | barrier (eV) | reaction energy (eV) | kind |
|---|---|---|---|
| C=C(O)CO.C=O | 1.77 ± 0.01 | +0.97 ± 0.01 | loss of formaldehyde |
| C=C/C(O)=C/O.O | 3.05 ± 0.01 | +0.39 ± 0.01 | loss of water |
| O[C@@H]1CCO[C@H]1O | 3.08 ± 0.01 | -0.48 ± 0.01 |  |
| O=C(CO)CCO | 3.29 ± 0.01 | -0.46 ± 0.01 |  |
| C/C(O)=C/O.C=O | 4.27 ± 0.01 | +0.83 ± 0.01 | loss of formaldehyde |


C=CN(C)COC

| product | barrier (eV) | reaction energy (eV) | kind |
|---|---|---|---|
| C=CN(C)C.C=O | 2.97 ± 0.02 | +0.63 ± 0.02 | loss of formaldehyde |
| C=O.CC/C=N\C | 3.74 ± 0.02 | +0.40 ± 0.02 | loss of formaldehyde |
| CC1COCN1C | 3.83 ± 0.02 | -0.59 ± 0.02 |  |


Cc1cnco/c1=N\O

| product | barrier (eV) | reaction energy (eV) | kind |
|---|---|---|---|
| CC(=C=NO)/C=N\C=O | 1.82 ± 0.03 | +1.40 ± 0.03 | ring opening |
| CC1=C(N=O)OC=NC1 | 4.16 ± 0.03 | +1.06 ± 0.03 | [1,5] hydrogen shift |


C=CN(C)CS(C)(=O)=O

| product | barrier (eV) | reaction energy (eV) | kind |
|---|---|---|---|
| C/C=[N+](/C)C=S(C)(=O)[O-] | 2.10 ± 0.03 | +1.09 ± 0.03 | [1,4] hydrogen shift |
| C=CN(C)C=S(C)(=O)O | 2.69 ± 0.03 | +2.13 ± 0.03 | [1,3] hydrogen shift |
| C=CN(C)CS(=C)(=O)O | 2.79 ± 0.03 | +2.04 ± 0.03 | [1,3] hydrogen shift |
| C=CN=C.C=S(C)(=O)O | 4.19 ± 0.03 | +2.73 ± 0.03 |  |
| C=S1(=O)CN(C)CCO1 | 5.41 ± 0.03 | +1.81 ± 0.03 |  |


C=N/C=N\P1CCC1(C)CC

| product | barrier (eV) | reaction energy (eV) | kind |
|---|---|---|---|
| CCC1(C)CCC/N=C\N=P/1 | 1.59 ± 0.03 | -0.39 ± 0.03 | [1,5] shift of a group |
| C=NC/N=P\CCC(=C)CC | 2.01 ± 0.03 | +0.68 ± 0.03 |  |
| C=NC/N=P/CCC(=C)CC | 2.08 ± 0.03 | +0.68 ± 0.03 |  |
| C/C=C(\C)CC/P=N/C=N\C | 2.25 ± 0.03 | +0.23 ± 0.04 |  |
| CCC1(C)CC/P=N\C=N/C1 | 2.39 ± 0.03 | -0.51 ± 0.03 | [1,5] shift of a group |
| C=C.C=N/C=N\P=C(/C)CC | 2.71 ± 0.09 | +1.34 ± 0.03 | retro-[2+2] cycloaddition |